Isomers, calculated energies in kJ/mol (gas phase, no zero-point energy; best shapes found; ±2 kJ/mol)

isomer,energy
C/C=C1\CSCC1=S,0
C=CC1=C(S)CSC1,8
C/C=C1/CSCC1=S,10
C/C=C1/CSC=C1S,16
S=C1CSCC12CC2,31
SC12CC=C1CSC2,87

isomer,energy
CN(C)C(F)(Cl)CC=O,0
CN(C)[C@@]1(Cl)CO[C@H]1F,65
CN(C)[C@@](F)(Cl)[C@H]1CO1,107

isomer,energy
C=C(C)O/C(CC)=N\C(C)N,0
C=CCO/C(CC)=N\C(C)N,37
CC/C(=N/C(C)N)OC1CC1,52

isomer,energy
CSC1=CC1(F)SC,0
CS[C]/C(F)=C/SC,34
CSC1=C(F)C1SC,52

isomer,energy
OCC1CPCCP1,0
C[C@@H]1OC[C@@H](CP)P1,46
PCC1COCCP1,56
OCC(CP)P1CC1,82
C/C=P/C(CO)CP,93
C=CPC(CO)CP,104

isomer,energy
C=C(C)C(=O)CC#N,0
C=C=NCC(C)=C=O,152
C#CN1CC1(C)C=O,252
C=NC(=C)OC#CC,271